Hydrogen shift, calculated (gas phase, no zero-point energy; closed-shell steps only)

barrier, reaction energy in kcal/mol
C1SP2CNN12 | [CH-]1SP2C[NH2+]N12 | 59 ± 1 | 58 ± 1
CCC1[BH2-][NH+]=C(C)CC1=N | CC[C@H]1BN[C@H](C)CC1=N | 29 ± 1 | -24 ± 1
CC1=CC(=O)C(F)S1 | CC1=[S+]C(F)=C([O-])C1 | 65 ± 1 | 39 ± 1
CSC1=NCCC1=S | CSC1=[NH+]CC=C1[S-] | 87 ± 1 | 16 ± 1
CC=C=C1CC[SiH2]N1C | C/C=[C-]\C1=CC[SiH2][NH+]1C | 82 ± 1 | 56 ± 1
CC(=N)C1CNOC1 | CC(=N)C1[CH-]O[NH2+]C1 | 77 ± 1 | 69 ± 1
CC[C@H]1[C@H](F)ON1[C@@H](N)Cl | CC[C-]1[C@H](F)[OH+]N1[C@@H](N)Cl | 91 ± 1 | 90 ± 1
CC1(C)OC=CC[SiH2]1 | CC1(C)[OH+]C=CC[SiH-]1 | 75 ± 1 | 75 ± 1
F[C@H]1C[C@@H](Br)SCN1 | F[C@H]1[CH-][C@@H](Br)SC[NH2+]1 | 78 ± 1 | 71 ± 1
C=C1O[C@H](F)C(=N)[C@@H]1Br | C=C1[OH+]C(F)C([NH-])=C1Br | 79 ± 1 | 60 ± 1
CC1SNCC1=S | CC1[SH+]NC=C1[S-] | 57 ± 1 | 45 ± 1
O/C(Cl)=C1/C=C=COCC1 | O/C(Cl)=C1/C=C[CH-][O+]=CC1 | 67 ± 1 | 4 ± 2